Calculated reaction energies (electronic energies, gas phase; reactants and products apart; closed-shell steps only; from a machine-learned potential, ±3 kJ/mol)

CN(/C=C\CN)CC(F)(F)F

| product | reaction energy (kJ/mol) | kind |
|---|---|---|
| C/[N+](=C/CCN)[CH-]C(F)(F)F | +99 |  |
| CN(/C=[C-]\C[NH3+])CC(F)(F)F | +269 | [1,3] hydrogen shift |
| [CH2-]/[N+](C)=C\C(CN)C(F)(F)F | +101 | [1,4] shift of a group |

---

CC[C@H](O)C(=N)[C@H](O)NC

| product | reaction energy (kJ/mol) | kind |
|---|---|---|
| CCC(O)C(=N)C=O.CN | +68 | loss of methylamine |
| CCC(O)C(=N)/C=N/C.O | +39 | loss of water |

---

CCC(C)[SiH3].CNSC=C=S

| product | reaction energy (kJ/mol) | kind |
|---|---|---|
| CC[C@H](C)[SiH2][C@H](C=S)SNC | -142 | addition |

---

CC1CNN(P)C1

| product | reaction energy (kJ/mol) | kind |
|---|---|---|
| CC1C[NH2+]N([PH-])C1 | +154 | [1,3] hydrogen shift |
| CC1[CH-]N(P)[NH2+]C1 | +305 | hydrogen shift |